Easiest reactions found, calculated (gas phase, no zero-point energy; reactants and products apart; closed-shell steps only)

product, barrier, reaction energy (kcal/mol)

CNCCC(C)(N)C(C)=O
CNC[CH-]C(C)([NH3+])C(C)=O	66.7 ± 0.7	61.5 ± 0.7  ([1,3] hydrogen shift)
C=C(N)CCNC.CC=O	84.8 ± 0.7	24.6 ± 0.7  (loss of acetaldehyde)
CC(=O)N(C)CCC(C)N	85.4 ± 0.7	-13.8 ± 0.7
CC(=N)C(C)=O.CCNC	103.7 ± 0.7	15.0 ± 0.7

---

CC(=O)CCBr
C=C.CC(=O)Br	56.0 ± 0.4	21.6 ± 0.4  (loss of ethylene)
Br.C=CC(C)=O	57.8 ± 0.5	20.3 ± 0.5  (loss of hydrogen bromide)
C/C(O)=C/CBr	67.2 ± 0.4	8.6 ± 0.4  ([1,3] hydrogen shift)
C/C(O)=C\CBr	67.7 ± 0.4	10.1 ± 0.4  ([1,3] hydrogen shift)
C=C(O)CCBr	69.3 ± 0.4	11.3 ± 0.4  ([1,3] hydrogen shift)
CC(=O)C(C)Br	72.2 ± 0.4	-0.2 ± 0.4
CC1(Br)CCO1	75.5 ± 0.4	20.3 ± 0.4
C[C@@]1(O)C[C@H]1Br	83.8 ± 2.0	23.5 ± 0.4
C=C=O.CCBr	90.0 ± 0.4	27.4 ± 0.4  (loss of ketene)

---

C#[N+][O-].NCCBr
O/N=C\NCCBr	18.6 ± 0.5	-33.2 ± 0.5  (addition)
NC(/C=N\O)CBr	50.5 ± 0.5	-31.9 ± 0.5  (addition)

---

F[C@@](Cl)(Br)O[C@@H]1CCO1
ClC1CCO1.O=C(F)Br	37.5 ± 0.6	-3.5 ± 0.6
C=C.O=COC(F)(Cl)Br	59.1 ± 0.6	1.6 ± 0.6  (retro-[2+2] cycloaddition)
C=COC(F)(Cl)Br.C=O	67.5 ± 0.6	16.6 ± 0.6  (retro-[2+2] cycloaddition)
O=CCCOC(F)(Cl)Br	87.8 ± 0.7	-14.5 ± 0.6